Computed activation energies (gas phase, electronic energies; relative to separate molecules; closed-shell steps only; from a machine-learned potential)

Reactions of CC[C@H]1OCO[C@H]1C
- C/C=C/C(C)OCO: barrier 67.1 ± 0.3 kcal/mol
- C=CC(CC)OCO: barrier 70.9 ± 0.3 kcal/mol
- CC/C=C(/C)OCO: barrier 80.0 ± 0.3 kcal/mol
- C/C=C(/CC)OCO: barrier 81.0 ± 0.3 kcal/mol
- CCCC(C)OC=O: barrier 85.9 ± 2.0 kcal/mol
- CCC(=O)C(C)OC: barrier 86.0 ± 2.0 kcal/mol
- CCC(CC)OC=O: barrier 87.3 ± 2.0 kcal/mol
Reactions of C=CC/N=N\N.CC(O)/C=N/N
- C[C@@H](C/N=N\N)[C@H](N=N)[C@H](C)O: barrier 31.8 ± 0.8 kcal/mol
Reactions of C1=CCN=C2CSC=12
- C#CC1=C(N=C)CS1: barrier 20.6 ± 0.6 kcal/mol
- C=CC#CSCC#N: barrier 21.1 ± 0.7 kcal/mol
- C1#CC2=C(CS2)NC1: barrier 63.6 ± 0.6 kcal/mol
- SCC1=C=C=CC=N1: barrier 69.1 ± 0.6 kcal/mol
Reactions of C/C=C/C=C=O.CCC/C=C/P
- CCC[C@@H]1[C@@H](C)C=CC(=O)[C@H]1P: barrier 20.4 ± 0.8 kcal/mol
- CCC[C@H]1C(=O)C=C[C@H](C)[C@@H]1P: barrier 22.1 ± 0.8 kcal/mol
Reactions of C=C/C(C)=C(\C)C1=NC1
- C=C(C1=NC1)/C(C)=C\C: barrier 39.6 ± 0.6 kcal/mol
- C=CC(=C)/C(C)=C1/CN1: barrier 40.0 ± 0.6 kcal/mol
- C=CC(=C)C(C)=C=NC: barrier 59.8 ± 0.7 kcal/mol
- C/C(=C1\CN1)C1(C)C=C1: barrier 89.9 ± 0.7 kcal/mol
Reactions of C/[N+](=C/S)[B-](F)(F)F
- C[NH+](C=S)[B-](F)(F)F: barrier 51.6 ± 0.6 kcal/mol
Reactions of C=C(CN=S)C(=C)OC=O
- C=C1CN([S-])C/C1=[O+]\C=O: barrier 29.8 ± 2.1 kcal/mol
- C=C1C=NSC(O)OC1=C: barrier 33.6 ± 2.1 kcal/mol
- O=COC1=C(CN=S)CC1: barrier 42.5 ± 2.1 kcal/mol
- C=C(/C=[NH+]\[S-])C(=C)OC=O: barrier 43.9 ± 2.1 kcal/mol
- C=C(CN=S)C(C)=O.[C-]#[O+]: barrier 44.4 ± 2.1 kcal/mol
- C=C(/C=N/S)C(=C)OC=O: barrier 50.0 ± 2.1 kcal/mol
- C=C=C(CN=S)COC=O: barrier 54.9 ± 2.1 kcal/mol
- C=C1OCOC/C1=C\N=S: barrier 69.1 ± 2.2 kcal/mol
- C=C1OCOC/C1=C/N=S: barrier 71.7 ± 2.1 kcal/mol
Reactions of CC(C)(O)[C@]1(O)CC[C@H]1O
- CCC(O)C(=O)C(C)(C)O: barrier 75.3 ± 0.4 kcal/mol
- CCC(O)(C=O)C(C)(C)O: barrier 75.4 ± 0.4 kcal/mol
Reactions of C=CP(C)N.CC(C)(N)SF
- CP(N)C(CF)SC(C)(C)N: barrier 52.8 ± 0.8 kcal/mol
- CC(NC(C)(C)SF)P(C)N: barrier 61.3 ± 0.8 kcal/mol
Reactions of ClC1CC=CCC1
- C1=CCCC=C1.Cl: barrier 54.2 ± 0.5 kcal/mol
- C1=CCC=CC1.Cl: barrier 56.6 ± 0.5 kcal/mol
- ClCC1CC=CC1: barrier 73.7 ± 0.5 kcal/mol
- C1=C[C@H]2C[C@H]2C1.Cl: barrier 81.4 ± 0.5 kcal/mol
- C=C/C=C\C(C)Cl: barrier 102.8 ± 2.1 kcal/mol
Reactions of C=C=C(CN)C(O)(S)CN
- C=C=C(CN)C(=S)CN.O: barrier 36.7 ± 0.7 kcal/mol
- C=C=C(CN)C(=O)CN.S: barrier 44.3 ± 0.7 kcal/mol
- CC#CCN.NCC(=O)S: barrier 48.0 ± 0.7 kcal/mol
- C=N.CC#CC(O)(S)CN: barrier 53.0 ± 0.7 kcal/mol
- C=C1[NH2+]C[C@](O)([S-])[C@H]1CN: barrier 60.4 ± 0.7 kcal/mol
Reactions of CC1(C)CNC(O)N1O
- CC(C)(CN)N(O)C=O: barrier 35.8 ± 0.6 kcal/mol
- CC1(C)CN=CN1O.O: barrier 44.1 ± 0.6 kcal/mol
- CC(C)(C/N=C/O)NO: barrier 64.0 ± 0.7 kcal/mol
- CC1(C)CNC(O)=N1.O: barrier 64.2 ± 0.6 kcal/mol
- CC(C)(C/N=C\O)NO: barrier 69.3 ± 0.6 kcal/mol
- CC1(C)CN[C]N1O.O: barrier 102.1 ± 0.6 kcal/mol